Easiest reactions found, calculated (gas phase, electronic energies; reactants and products apart; closed-shell steps only)

reaction, barrier, reaction energy (kJ/mol)
CNC(S)N(C)C(C)C>>CNC(C)C.CNC=S  121 ± 3  0 ± 3
CNC(S)N(C)C(C)C>>C/N=C/N(C)C(C)C.S  207 ± 3  15 ± 3
CN/C=C(\S)C(C)P>>C/C=C([S-])/C=[NH+]/C.P  208 ± 2  98 ± 2
CN/C=C(\S)C(C)P>>CNC[C@]1(S)P[C@@H]1C  240 ± 2  12 ± 2
CN/C=C(\S)C(C)P>>C[C@H](P)[C@@]1(S)CN1C  330 ± 2  62 ± 2
C/C=C(\N)F.C=NCN1[S+]2[CH-]C12F>>C=NCN1SC[C@]1(F)[C@H](C)C(=N)F  132 ± 4  -161 ± 4
C/C=C(\N)F.C=NCN1[S+]2[CH-]C12F>>C=NCN1S[C@H]([C@@H](C)C(=N)F)[C@H]1F  147 ± 4  -164 ± 4
C/C=C(\N)F.C=NCN1[S+]2[CH-]C12F>>C=NCN1S[C@H]([C@H](C)C(=N)F)[C@H]1F  173 ± 4  -167 ± 4
C=C[C@](N)(N=C)[C@@H](O)CC>>C=C/C(N)=N/C.CCC=O  183 ± 3  9 ± 3
C=C[C@](N)(N=C)[C@@H](O)CC>>C=C/C(N)=N\C.CCC=O  198 ± 3  17 ± 3
C=C[C@](N)(N=C)[C@@H](O)CC>>C/C=C\O.C=C/C(N)=N\C  247 ± 3  53 ± 3
C=C[C@](N)(N=C)[C@@H](O)CC>>C=[C-][C@]([NH3+])(N=C)[C@@H](O)CC  299 ± 3  275 ± 3
C=C[C@](N)(N=C)[C@@H](O)CC>>C=N[C@@]1(N)[C@@H](C)O[C@H]1CC  313 ± 3  22 ± 3
C=C[C@](N)(N=C)[C@@H](O)CC>>C=CC([NH3+])(N=C)[C-](O)CC  317 ± 3  300 ± 3
CCN(C)C(=C=COO)OC>>C/N=C(\C=C\OO)OC.C=C  228 ± 3  -13 ± 3
C#CCCC(C)C=O>>C=C(C)C=O.C=C=C  212 ± 1  83 ± 1
C#CCCC(C)C=O>>C[C@H]1CC=C=C[C@H]1O  234 ± 1  76 ± 1
C#CCCC(C)C=O>>CC1CC=C=COC1  253 ± 1  63 ± 1
C#CCCC(C)C=O>>C=C1CCC(C)C1=O  298 ± 1  -152 ± 1
C#CCCC(C)C=O>>C#CCC/C(C)=C\O  311 ± 1  34 ± 1
C[C@H]1[C@H](N)[C@]1(CN)CCO>>C/C=C(\N)C(CN)CCO  314 ± 9  -45 ± 3
C[C@H]1[C@H](N)[C@]1(CN)CCO>>CCC(N)/C(=C\CO)CN  341 ± 9  -21 ± 3
C[C@H]1[C@H](N)[C@]1(CN)CCO>>C=O.C[C@H]1[C@H](N)[C@@]1(C)CN  395 ± 3  83 ± 3
CN/C=C/S.NC1CC1=C=O>>CN[C@H](C=S)C(=O)[C@H]1C[C@H]1N  45 ± 3  -146 ± 3
CN/C=C/S.NC1CC1=C=O>>CN[C@H](C=S)C(=O)[C@@H]1C[C@@H]1N  47 ± 3  -141 ± 3
CN/C=C/S.NC1CC1=C=O>>CN[C@H](C=S)[C@@]1(C=O)C[C@@H]1N  144 ± 3  -129 ± 3